Calculated reactions, lowest barriers found (gas phase, no zero-point energy; products apart; closed-shell steps only; machine-learned potential, ±3 kJ/mol)

Reactant: CC(C)(N)/C(CO)=C1/CCN1
Product: C.C/C(N)=C(/CO)C1=NCC1
Barrier: 268 kJ/mol
Reaction energy: 25 kJ/mol